Computed reactions, easiest found (electronic energies, gas phase; products apart, ions in contact; closed-shell steps only; from a machine-learned potential)

reaction, barrier, reaction energy (kcal/mol)
C/[O+]=C1/C=CC([N+](=O)[O-])C=N1>>C/[O+]=C1/C=C=CC=N1.O=NO,66 ± 2,+44 ± 1
CC(=O)NC(O)C(C)=O>>CC(=N)O.CC(=O)C=O,29 ± 1,+31 ± 1
CC(=O)NC(O)C(C)=O>>CC(=O)C(O)/N=C(\C)O,49 ± 1,+14 ± 1
CC(=O)NC(O)C(C)=O>>C=C1O[C@@](C)(O)N[C@@H]1O,53 ± 1,+23 ± 1
CC(=O)NC(O)C(C)=O>>CC(=O)C([OH2+])/N=C(/C)[O-],54 ± 1,+50 ± 1
CC(=O)NC(O)C(C)=O>>CC(=O)/C=N\C(C)=O.O,55 ± 1,+29 ± 1
CC(=O)NC(O)C(C)=O>>C=C(O)NC(O)C(C)=O,68 ± 1,+27 ± 1
CC(=O)NC(O)C(C)=O>>CC(=O)/C=N/C(C)=O.O,68 ± 1,+26 ± 1
CC(=O)NC(O)C(C)=O>>CC1=[NH+][C-](O)C(C)(O)O1,74 ± 1,+58 ± 1
CP(C)CC(=O)C(O)S>>CP(C)C[C@@]1(O)S[C@@H]1O,32 ± 1,+11 ± 1
CP(C)CC(=O)C(O)S>>CP(C)CC(=O)C=S.O,36 ± 1,+17 ± 1
CP(C)CC(=O)C(O)S>>CP(C)CC(=O)C=O.S,52 ± 1,+19 ± 1
CP(C)CC(=O)C(O)S>>C=C(O)C(O)S.C=PC,53 ± 1,+44 ± 1
CP(C)CC(=O)C(O)S>>CP(C)CC=O.OC=S,75 ± 1,+18 ± 1
CP(C)C1C[S+]1C(C)(C)C>>CP(C)[CH+]CSC(C)(C)C,14 ± 1,+4 ± 1
CP(C)C1C[S+]1C(C)(C)C>>CC(C)C[S+]1CC1P(C)C,48 ± 1,+3 ± 1
CP(C)C1C[S+]1C(C)(C)C>>C=PC.CC(C)(C)[S+]1CC1,89 ± 1,+28 ± 1